Computed reactions and their energies (gas phase, no zero-point energy; products apart; machine-learned potential, ±2 kJ/mol)

Reactions of O=C=NC1=C2OC12

| product | reaction energy (kJ/mol) |
|---|---|
| C#CN=C=O.[C-]#[O+] | -252 |